Isomers, calculated energies in kJ/mol (gas phase, electronic energies; best shapes found; machine-learned potential)

COCCC(=O)CN < COCC(=O)CCN < COCC(C=O)CN < COCC(O)/C=C\N < CO/C=C/C(O)CN < C=COC(CN)OC < CO[C@H]1CO[C@@H]1CN < COC[C@H]1O[C@@H]1CN < COCC1O[C-]1C[NH3+]
0, 10 ± 2, 29 ± 2, 45 ± 2, 57 ± 2, 67 ± 2, 98 ± 2, 113 ± 2, 395 ± 2

CO/C=C/C(C)Cl < C=CCC(Cl)OC < CO/C=C/CCCl < C=C(Cl)CCOC < C=C(CCl)COC < C=CC(Cl)COC < COC[C@H]1C[C@H]1Cl
0, 6 ± 2, 10 ± 2, 21 ± 2, 25 ± 2, 30 ± 2, 62 ± 2

CC1=NNSCO1 < C/C=N\NSC=O < CC(N=N)OC=S
0, 16 ± 2, 28 ± 2

NC(=O)CS < NCC(=O)S < NC(S)C=O < N=CC(O)S < NC(O)C=S < N[C@H]1O[C@H]1S < [NH3+][CH-]OC=S
0, 53 ± 1, 90 ± 1, 108 ± 1, 111 ± 1, 165 ± 1, 345 ± 2

C[C@]12C[C@H](C=C[C@H]1F)S[SiH2]2 < C[C@]1([SiH]=S)CC=CC[C@H]1F < C[C@]1([SiH2]S)C=CC=C[C@H]1F < C=C1C[C@@H](S[SiH3])C=C[C@H]1F < CC1=[SiH]SC(C/C=C/F)C1
0, 31 ± 3, 49 ± 3, 111 ± 3, 187 ± 3

O=C(CCO)C1CC1 < O=C(CO)CC1CC1 < O=CC(CO)C1CC1 < C=COC(O)C1CC1 < OCC(O)C=C1CC1 ≈ OC[C@H]1O[C@@H]1C1CC1
0, 19 ± 1, 41 ± 1, 82 ± 1, 122 ± 1, 122 ± 1